Computed reactant, transition state and product (gas phase, no zero-point energy; ±0.5 kcal/mol)

Oc1cnc[nH]1 → OC1=NCN=C1 ([1,5] hydrogen shift)

Start (Å)
C 1.095 -0.414 0.146
C 0.292 0.609 -0.263
N -0.993 0.214 -0.031
C -0.922 -1.040 0.514
N 0.311 -1.447 0.631
O 0.495 1.835 -0.802
H 2.168 -0.473 0.121
H -1.813 0.756 -0.232
H -1.801 -1.590 0.799
H 1.429 1.926 -0.998

Saddle point (Å), 49.2 kcal/mol above the start
C 1.012 -0.371 0.015
C 0.229 0.779 -0.079
N -1.049 0.499 0.223
C -0.994 -0.934 0.420
N 0.247 -1.432 0.315
O 0.554 2.036 -0.451
H 2.072 -0.466 -0.157
H -1.480 -0.363 -0.624
H -1.816 -1.435 0.902
H 1.486 2.061 -0.675

Product (Å), 8.3 kcal/mol from the start
C 0.986 -0.356 -0.107
C 0.177 0.881 -0.050
N -1.062 0.620 0.097
C -1.116 -0.826 0.141
N 0.230 -1.381 0.003
O 0.658 2.131 -0.138
H 2.061 -0.424 -0.223
H -1.743 -1.207 -0.666
H -1.541 -1.162 1.087
H 1.609 2.101 -0.260

Changing bonds at start, saddle and product (Å; atoms numbered as listed): N3-H8 1.00, 1.28, 2.09; C4-H8 2.14, 1.29, 1.09


CC1(C2NO2)C=C1 → CC1(NC=O)C=C1

Start (Å)
C -0.216 -1.169 -0.952
C -0.130 0.209 -0.335
C 0.141 0.231 1.133
N 1.032 -0.756 1.679
O -0.447 -0.754 1.935
C -0.916 1.366 -0.899
C 0.357 1.396 -1.128
H -1.081 -1.710 -0.567
H 0.670 -1.753 -0.712
H -0.307 -1.086 -2.033
H 0.153 1.226 1.574
H 1.410 -0.373 2.546
H -1.896 1.782 -1.042
H 1.205 1.858 -1.597

Saddle point (Å), 38.0 kcal/mol above the start
C -0.311 -1.214 -0.879
C -0.186 0.179 -0.308
C 0.166 0.195 1.205
N 1.470 -0.355 1.437
O -0.709 -0.601 1.860
C -0.903 1.346 -0.898
C 0.379 1.319 -1.098
H -1.182 -1.725 -0.471
H 0.572 -1.803 -0.635
H -0.411 -1.160 -1.961
H 0.164 1.252 1.521
H 1.519 -0.503 2.450
H -1.860 1.803 -1.074
H 1.263 1.731 -1.545

Product (Å), -60.6 kcal/mol from the start
C 0.007 -1.248 -1.181
C 0.173 0.014 -0.368
C -0.570 0.357 1.980
N 0.191 -0.265 1.050
O -0.538 0.123 3.171
C -0.360 1.326 -0.828
C 0.931 1.195 -0.892
H -0.945 -1.726 -0.952
H 0.802 -1.961 -0.955
H 0.044 -1.022 -2.244
H -1.237 1.114 1.544
H 0.816 -0.976 1.396
H -1.235 1.929 -0.981
H 1.894 1.605 -1.134

Bond lengths, start to saddle to product (Å; atoms in order): C2-C3 1.49, 1.55, 2.49; N4-O5 1.50, 2.23, 2.28; C2-N4 2.52, 2.46, 1.45